Computed reactions, easiest found (gas phase, electronic energies; reactants and products apart; closed-shell steps only)

Reactions of CC(C)C(=O)Cc1ccco1
1. C=C1CC=CO1.CC(C)=C=O; ΔE 46 ± 1 kcal/mol   barrier 76 ± 1 kcal/mol
2. C=CC.O=CCc1ccco1; ΔE 31 ± 1 kcal/mol   barrier 86 ± 1 kcal/mol
3. C=C=CC(=O)CC(=O)C(C)C; ΔE 25 ± 1 kcal/mol   barrier 90 ± 1 kcal/mol
4. C[C@@H]1C[C@H]2C=C[C@H](CC1=O)O2; ΔE 58 ± 1 kcal/mol   barrier 90 ± 1 kcal/mol
5. C[C@@H]1C[C@@H]2C=CO[C@H]2CC1=O; ΔE 3 ± 1 kcal/mol   barrier 129 ± 1 kcal/mol
Reactions of C=CCc1ccncc1
1. c1cc(C2CC2)ccn1; ΔE 4 ± 1 kcal/mol   barrier 68 ± 1 kcal/mol
2. C=C[C@@H]1[C@@H]2C=CN=C[C@H]12; ΔE 35 ± 1 kcal/mol   barrier 76 ± 2 kcal/mol
3. C/C=C/c1ccncc1; ΔE -5 ± 1 kcal/mol   barrier 78 ± 1 kcal/mol
4. C1=N[C@@H]2C=C3C[C@@H](C2)[C@@H]13; ΔE 59 ± 1 kcal/mol   barrier 81 ± 1 kcal/mol
5. C=C/C=C1/C=CN=CC1; ΔE 24 ± 1 kcal/mol   barrier 96 ± 1 kcal/mol
6. C1=CC2C=C(C1)CC=N2; ΔE 62 ± 1 kcal/mol   barrier 102 ± 2 kcal/mol
Reactions of O=C=C1C2NCN12
1. O=C=C1C=[NH+]C[N-]1; ΔE -20 ± 2 kcal/mol   barrier 14 ± 1 kcal/mol
2. [O-]C#C[N+]1=CNC1; ΔE 0 ± 1 kcal/mol   barrier 28 ± 1 kcal/mol
3. O=C=CC1N=CN1; ΔE -39 ± 1 kcal/mol   barrier 59 ± 2 kcal/mol
Reactions of COCC(C)=O.Oc1ccccc1
1. COC[C@@](C)(O)[C@@H]1C=CC=CC1=O; ΔE 4 ± 1 kcal/mol   barrier 24 ± 1 kcal/mol
2. COCC(C)(O)Oc1ccccc1; ΔE -9 ± 1 kcal/mol   barrier 36 ± 1 kcal/mol
3. C=C(O)COC.O=C1C=CCC=C1; ΔE 27 ± 1 kcal/mol   barrier 53 ± 1 kcal/mol
Reactions of COO/C=C\CC(=O)O
1. C=O.O=CCCC(=O)O; ΔE -56 ± 1 kcal/mol   barrier 14 ± 1 kcal/mol
Reactions of OB(O)C/C=C/c1ccco1
1. OB1CCC(c2ccco2)O1; ΔE -2 ± 1 kcal/mol   barrier 71 ± 1 kcal/mol
2. O/C=C\C=C=C=CCB(O)O; ΔE 43 ± 1 kcal/mol   barrier 93 ± 1 kcal/mol
3. O=CC=C=C/C=C/CB(O)O; ΔE 31 ± 1 kcal/mol   barrier 93 ± 1 kcal/mol
4. OB(O)CC=C=C1C=CCO1; ΔE 34 ± 1 kcal/mol   barrier 103 ± 1 kcal/mol
5. C#CCC(=O)/C=C/CB(O)O; ΔE 33 ± 1 kcal/mol   barrier 105 ± 1 kcal/mol